Lowest calculated barriers found (electronic energies, gas phase; products in contact; machine-learned potential)

# CC(C)(C[OH2+])S(C)(=O)=O
1. C[C+](C)CS(C)(=O)=O.O; barrier 15.7 ± 0.6 kcal/mol, energy change -3.2 ± 0.6 kcal/mol


# CC(C)(C[OH2+])C1CO1
1. CC1(C)C[O+]2CC21.O; barrier 9.2 ± 0.3 kcal/mol, energy change -4.0 ± 0.4 kcal/mol
2. CC(C)(C[OH2+])CC=O; barrier 58.5 ± 2.0 kcal/mol, energy change -24.6 ± 0.3 kcal/mol


# CC(C)(C[OH2+])C1CC1
1. CC[C+](C)C1CC1.O; barrier 16.3 ± 0.3 kcal/mol, energy change -13.5 ± 0.3 kcal/mol